Easiest reactions found, calculated (gas phase, no zero-point energy; machine-learned potential, ±0.5 kcal/mol)

product, barrier, reaction energy (kcal/mol)

**COC(=O)C(=O)CC(=O)C(C)=O**
COC1(O)OC(C(C)=O)=CC1=O	42.6	9.1
COC(=O)/C(O)=C\C(=O)C(C)=O	63.7	4.7  ([1,3] hydrogen shift)
COC(=O)C(=O)/C=C(/O)C(C)=O	65.8	4.0  ([1,3] hydrogen shift)
COC(=O)C(=O)/C=C(\O)C(C)=O	67.9	-4.2  ([1,3] hydrogen shift)